Calculated barriers for different R in [R]C(O)C(=O)CO (loss of formaldehyde) (gas phase, electronic energies; closed-shell steps only; lowest routes found)

R = trimethylsilyl: C[Si](C)(C)C(O)C(=O)CO → C=O.C[Si](C)(C)C(O)C=O

barrier, kcal/mol
O=C(CO)C(O)Cc1ccccc1 → C=O.O=CC(O)Cc1ccccc1: 113.3 ± 0.5
O=C(O)CC(O)C(=O)CO → C=O.O=CC(O)CC(=O)O: 106.8 ± 0.4
CC(=O)CC(O)C(=O)CO → C=O.CC(=O)CC(O)C=O: 107.7 ± 0.5
O=C(CO)C(O)CF → C=O.O=CC(O)CF: 104.1 ± 0.6
O=C(CO)C(O)CCl → C=O.O=CC(O)CCl: 106.1 ± 0.6
Nc1ccc(C(O)C(=O)CO)cc1 → C=O.Nc1ccc(C(O)C=O)cc1: 109.8 ± 0.9
O=C(CO)C(O)C1CC1 → C=O.O=CC(O)C1CC1: 107.1 ± 0.4
O=C(CO)C(O)c1cccs1 → C=O.O=CC(O)c1cccs1: 109.0 ± 0.8
COCC(O)C(=O)CO → C=O.COCC(O)C=O: 108.0 ± 0.4
O=C(CO)C(O)Br → C=O.O=CC(O)Br: 94.2 ± 2.1
CC(C)C(O)C(=O)CO → C=O.CC(C)C(O)C=O: 105.1 ± 0.4
C=C(C)C(O)C(=O)CO → C=C(C)C(O)C=O.C=O: 107.3 ± 0.4
CSC(O)C(=O)CO → C=O.CSC(O)C=O: 109.0 ± 0.6
C[Si](C)(C)C(O)C(=O)CO → C=O.C[Si](C)(C)C(O)C=O: 104.3 ± 0.7
O=C(CO)C(O)C(F)F → C=O.O=CC(O)C(F)F: 104.0 ± 0.7
O=C(CO)C(O)[SiH3] → C=O.O=CC(O)[SiH3]: 104.4 ± 0.5
O=C(CO)C(O)CO → C=O.O=CC(O)CO: 108.0 ± 0.4
CN(C)C(O)C(=O)CO → C=O.CN(C)C(O)C=O: 109.0 ± 0.7
O=C(CO)C(O)CCO → C=O.O=CC(O)CCO: 108.4 ± 0.4